Easiest reactions found, calculated (gas phase, no zero-point energy; machine-learned potential, ±0.018 eV)

reaction, reaction energy, barrier (eV)
C1CC2[SH+]C2C1 -> SC1C[CH+]CC1 | 1.15 | 1.32
C1CC2[SH+]C2C1 -> C1=[S+]CCCC1 | -0.25 | 1.75
C1CC2[SH+]C2C1 -> CCCC1C=[S+]1 | 1.55 | 2.19